Computed reactions, easiest found (gas phase, electronic energies; relative to separate molecules; products apart, ions in contact; closed-shell steps only; from a machine-learned potential)

reactant: O=C=C(O)OC(F)CO
product: O=C1OC[C@@H](F)O[C@@H]1O
barrier: 40.9 ± 0.6 kcal/mol
reaction energy: -42.2 ± 0.6 kcal/mol

reactant: O=C=C(O)OC(F)CO
product: O/C=C\F.O=CC(=O)O
barrier: 44.0 ± 0.7 kcal/mol
reaction energy: -18.7 ± 0.6 kcal/mol

reactant: O=C=C(O)OC(F)CO
product: O[C@@H]1OC[C@H](F)O1.[C-]#[O+]
barrier: 46.4 ± 0.7 kcal/mol
reaction energy: -38.4 ± 0.6 kcal/mol

reactant: CC1=C(N)CC(SN)O1
product: CC(=O)[C@@]1(N)C[C@@H]1SN
barrier: 50.7 ± 2.1 kcal/mol
reaction energy: 5.4 ± 0.6 kcal/mol

reactant: CC1=C(N)CC(SN)O1
product: C[C@@H]1O[C@@H]2C[C@@]1(N)NS2
barrier: 56.7 ± 0.7 kcal/mol
reaction energy: -3.5 ± 0.6 kcal/mol

reactant: CC1=C(N)CC(SN)O1
product: C[C@@]12NS[C@@H](C[C@@H]1N)O2
barrier: 59.0 ± 0.7 kcal/mol
reaction energy: -7.6 ± 0.6 kcal/mol

reactant: CC1=C(N)CC(SN)O1
product: Cc1occc1N.NS
barrier: 59.2 ± 0.7 kcal/mol
reaction energy: 11.4 ± 0.6 kcal/mol

reactant: CC1=C(N)CC(SN)O1
product: CC(=C=N)OC(C)SN
barrier: 107.7 ± 0.7 kcal/mol
reaction energy: 30.6 ± 0.6 kcal/mol

reactant: CC(=O)SN(C)C(=N)Cl
product: CC(=O)SN(C)C#N.Cl
barrier: 38.0 ± 0.6 kcal/mol
reaction energy: 14.9 ± 0.6 kcal/mol

reactant: CC(=O)SN(C)C(=N)Cl
product: C=C([O-])SN(C)C(=[NH2+])Cl
barrier: 38.8 ± 0.6 kcal/mol
reaction energy: 33.2 ± 0.6 kcal/mol

reactant: CC(=O)SN(C)C(=N)Cl
product: C=C(O)SN(C)C(=N)Cl
barrier: 73.4 ± 0.6 kcal/mol
reaction energy: 18.7 ± 0.6 kcal/mol

reactant: CC(=O)SN(C)C(=N)Cl
product: C/N=C(/Cl)NOC(C)=S
barrier: 74.8 ± 0.6 kcal/mol
reaction energy: 44.4 ± 0.6 kcal/mol

reactant: CCC1=C(C)C(F)C(C)=CC1
product: CCc1ccc(C)cc1C.F
barrier: 46.5 ± 0.8 kcal/mol
reaction energy: -19.7 ± 0.8 kcal/mol

reactant: CCC1=C(C)C(F)C(C)=CC1
product: CC[C@@]12C[C@@H]1[C@H](C)C(F)=C2C
barrier: 74.5 ± 0.8 kcal/mol
reaction energy: 11.8 ± 0.8 kcal/mol

reactant: CCC1=C(C)C(F)C(C)=CC1
product: C.C=C1CC=C(C)C(F)C1=C
barrier: 82.2 ± 2.1 kcal/mol
reaction energy: 24.5 ± 0.8 kcal/mol

reactant: CCNC(N)O.NC#CC(N)F
product: CCN[C@@H](O)N[C@H]([C]N)[C@@H](N)F
barrier: 45.1 ± 0.8 kcal/mol
reaction energy: -5.2 ± 0.8 kcal/mol

reactant: C=C(C)[C@@H](C)[C@H](F)C#N
product: C/C=C(/C)CN=C=CF
barrier: 56.6 ± 0.6 kcal/mol
reaction energy: 37.3 ± 0.6 kcal/mol

reactant: C=C(C)[C@@H](C)[C@H](F)C#N
product: C=C(C)/C(C)=C\C#N.F
barrier: 64.3 ± 0.6 kcal/mol
reaction energy: 3.3 ± 0.6 kcal/mol

reactant: C=C(C)[C@@H](C)[C@H](F)C#N
product: C[C@@H]1C(C)(C)[C@]1(F)C#N
barrier: 69.7 ± 0.7 kcal/mol
reaction energy: 4.1 ± 0.6 kcal/mol

reactant: C=C(C)[C@@H](C)[C@H](F)C#N
product: C=C1CC(=N)[C@@H](F)[C@@H]1C
barrier: 74.5 ± 0.6 kcal/mol
reaction energy: -4.1 ± 0.6 kcal/mol

reactant: C=C(C)[C@@H](C)[C@H](F)C#N
product: C[C@@H]1[C@@H](C)C[C@]1(F)C#N
barrier: 76.4 ± 0.6 kcal/mol
reaction energy: -2.3 ± 0.6 kcal/mol

reactant: C=C(C)[C@@H](C)[C@H](F)C#N
product: C#N.C=C(C)/C(C)=C/F
barrier: 84.3 ± 2.1 kcal/mol
reaction energy: 20.6 ± 0.6 kcal/mol

reactant: CSc1csnc1C.[SiH3][C@@H]1C[C@H]1S
product: C.CSc1c#[n+]sc1.[SiH3][C@@H]1C[C@H]1[S-]
barrier: 107.5 ± 2.2 kcal/mol
reaction energy: 78.5 ± 2.2 kcal/mol

reactant: C=NC1(O)OCNCC1=C
product: C=C1CNCN=C1O.C=O
barrier: 38.1 ± 0.7 kcal/mol
reaction energy: 4.7 ± 0.7 kcal/mol

reactant: C=NC1(O)OCNCC1=C
product: C=NC(=O)C(=C)CNCO
barrier: 42.1 ± 0.7 kcal/mol
reaction energy: -0.2 ± 0.7 kcal/mol

reactant: C=NC1(O)OCNCC1=C
product: C=NCC(=C)C(O)(O)N=C
barrier: 46.6 ± 0.7 kcal/mol
reaction energy: 8.5 ± 0.7 kcal/mol

reactant: C=NC1(O)OCNCC1=C
product: C=C1CNCOC1=O.C=N
barrier: 52.0 ± 0.7 kcal/mol
reaction energy: 3.5 ± 0.7 kcal/mol

reactant: C=NC1(O)OCNCC1=C
product: C=N/C(O)=C(\C)CNC=O
barrier: 56.9 ± 0.7 kcal/mol
reaction energy: -20.2 ± 0.7 kcal/mol

reactant: C=NC1(O)OCNCC1=C
product: C#CCNCO/C(O)=N\C
barrier: 72.4 ± 0.7 kcal/mol
reaction energy: 23.0 ± 0.7 kcal/mol

reactant: C=NC1(O)OCNCC1=C
product: C=N[C@@]1(O)OCN2C[C@@]21C
barrier: 83.0 ± 0.7 kcal/mol
reaction energy: 7.0 ± 0.7 kcal/mol

reactant: C=C(CC)C(C)(C)C1CO1
product: CCC(CCC=O)=C(C)C
barrier: 53.6 ± 0.4 kcal/mol
reaction energy: -22.8 ± 0.4 kcal/mol

reactant: C=C(CC)C(C)(C)C1CO1
product: C=C(CC)C(C)(C)CC=O
barrier: 61.9 ± 2.0 kcal/mol
reaction energy: -20.0 ± 0.4 kcal/mol

reactant: C=C(CC)C(C)(C)C1CO1
product: C=C(CC)C(C)(C)C(C)=O
barrier: 62.3 ± 2.0 kcal/mol
reaction energy: -28.6 ± 0.4 kcal/mol

reactant: C=C(CC)C(C)(C)C1CO1
product: C=COCC(CC)=C(C)C
barrier: 63.7 ± 2.1 kcal/mol
reaction energy: -5.8 ± 0.4 kcal/mol

reactant: C[C@@H](CON)[C@@H](N)Cl
product: CC(C=N)CON.Cl
barrier: 25.8 ± 0.6 kcal/mol
reaction energy: 19.2 ± 0.6 kcal/mol

reactant: C[C@@H](CON)[C@@H](N)Cl
product: C=C(C)C(N)Cl.NO
barrier: 70.3 ± 0.6 kcal/mol
reaction energy: 16.2 ± 0.6 kcal/mol

reactant: C[C@@H](CON)[C@@H](N)Cl
product: C=CC(N)Cl.C=O.N
barrier: 78.2 ± 2.1 kcal/mol
reaction energy: 1.0 ± 0.6 kcal/mol

reactant: CC1CON=C(N)S1
product: CC1CONC(=N)S1
barrier: 48.5 ± 0.6 kcal/mol
reaction energy: 5.9 ± 0.6 kcal/mol

reactant: CC1CON=C(N)S1
product: C=CC.NC(=S)N=O
barrier: 55.6 ± 0.7 kcal/mol
reaction energy: 38.7 ± 0.6 kcal/mol

reactant: CC1CON=C(N)S1
product: C/C=C/O/N=C(/N)S
barrier: 72.4 ± 0.6 kcal/mol
reaction energy: 14.4 ± 0.6 kcal/mol

reactant: CC1CON=C(N)S1
product: C/C=C/ONC(N)=S
barrier: 74.5 ± 0.6 kcal/mol
reaction energy: 7.3 ± 0.6 kcal/mol

reactant: CC1CON=C(N)S1
product: CC(S)CON=C=N
barrier: 74.7 ± 0.6 kcal/mol
reaction energy: 28.1 ± 0.6 kcal/mol

reactant: CC1CON=C(N)S1
product: C=C(C)S/C(N)=N\O
barrier: 78.2 ± 0.6 kcal/mol
reaction energy: 8.9 ± 0.6 kcal/mol

reactant: CC1CON=C(N)S1
product: CC(C=O)SC(=N)N
barrier: 79.3 ± 2.1 kcal/mol
reaction energy: -31.1 ± 0.6 kcal/mol

reactant: C[C@@H]1SNC(F)(F)[Si@@H]1C
product: C[C@@H]1SN=C(F)[Si@@H]1C.F
barrier: 48.7 ± 0.6 kcal/mol
reaction energy: 4.9 ± 0.6 kcal/mol